Lowest calculated barriers found (gas phase, no zero-point energy; reactants and products apart; closed-shell steps only)

reaction, barrier, reaction energy (kcal/mol)
C=C(C(N)=O)C1CC1>>C=C(C(=N)O)C1CC1,46.8 ± 0.6,12.9 ± 0.6
C=C(C(N)=O)C1CC1>>C=C/C=C(\C)C(N)=O,62.0 ± 2.1,-10.4 ± 0.6
C=C(C(N)=O)C1CC1>>C=CCC(=C)C(N)=O,62.4 ± 2.1,-4.6 ± 0.6
C=C(C(N)=O)C1CC1>>CC1(C2CC2)NC1=O,65.4 ± 0.6,30.7 ± 0.6
C=C(C(N)=O)C1CC1>>NCC(=C=O)C1CC1,66.5 ± 0.6,25.2 ± 0.6
C=C(C(N)=O)C1CC1>>C=CC1CC1.N=C=O,80.8 ± 0.6,17.9 ± 0.6
O=C1CC1C#CCl>>C=CC#CCl.[C-]#[O+],27.4 ± 0.5,-21.0 ± 0.5
O=C1CC1C#CCl>>O=C=CC=C=CCl,60.4 ± 0.5,-28.1 ± 0.5
CN=C=C=NN.S=CC1CCS1>>C[N+]1=C=C([N-]N)S[C@@H]1[C@H]1CCS1,-5.7 ± 0.8,-43.4 ± 0.8
CC/C=C(\c1ccco1)C1CC1>>C=C(C)/C(=C/CC)c1ccco1,72.3 ± 2.1,-9.1 ± 0.5
CCC(O)C=O.N=CC1(O)CC1>>CC[C@@H](C=O)O[C@@H](N)C1(O)CC1,36.9 ± 0.8,-11.8 ± 0.8
CC(=O)C/C=C(/C1CC1)C(F)(F)F>>C=CC/C(=C/CC(C)=O)C(F)(F)F,62.7 ± 2.2,-4.7 ± 0.9
N/C=C\C=C\c1ccco1>>N=C/C=C\Cc1ccco1,32.8 ± 0.7,6.7 ± 0.7
CNC(=O)CF.FC(F)=C1CS1>>CN/C(=C\F)OC(F)(F)C1CS1,43.6 ± 0.8,-10.8 ± 0.8
CNC(=O)CF.FC(F)=C1CS1>>C/N=C(/CF)OC(F)(F)C1CS1,53.7 ± 0.8,-18.6 ± 0.8
CNC(=O)CF.FC(F)=C1CS1>>CNC(O)(CF)C(F)(F)C1=CS1,58.0 ± 0.8,23.4 ± 0.9
CNC(=O)CF.FC(F)=C1CS1>>C/N=C(/CF)OC1(C(F)F)CS1,61.6 ± 0.9,-8.4 ± 0.8